Easiest calculated reactions found for COC(=O)CS, by partner (gas phase, no zero-point energy; relative to separate molecules; products in contact; closed-shell steps only)

- nitrone → COC(=O)CSCN(C)O (barrier 42 ± 3 kJ/mol, reaction energy -80 ± 3 kJ/mol)
- ozone → COC(=O)C[S+]=O.[O-]O (barrier 44 ± 3 kJ/mol, reaction energy -222 ± 9 kJ/mol)
- acetic acid → COC(O)(CS)OC(C)=O (barrier 58 ± 3 kJ/mol, reaction energy 16 ± 3 kJ/mol)
- hydrogen fluoride → COC(O)(F)CS (barrier 140 ± 2 kJ/mol, reaction energy -2 ± 2 kJ/mol)
- methyl hydroperoxide → COOC(O)(CS)OC (barrier 140 ± 3 kJ/mol, reaction energy -8 ± 3 kJ/mol)
- phenol → COC(O)(CS)Oc1ccccc1 (barrier 149 ± 4 kJ/mol, reaction energy 21 ± 4 kJ/mol)
- hydroxylamine → COC(O)(CS)NO (barrier 154 ± 2 kJ/mol, reaction energy -12 ± 2 kJ/mol)
- methanethiol → COC(O)(CS)SC (barrier 164 ± 2 kJ/mol, reaction energy 8 ± 2 kJ/mol)
- hydrogen cyanide → CO/C(=C/S)OC=N (barrier 196 ± 2 kJ/mol, reaction energy 77 ± 2 kJ/mol)
- isoprene → C=CC(=C)COC(CS)OC (barrier 255 ± 3 kJ/mol, reaction energy 67 ± 3 kJ/mol)
- trimethylamine → COC(CS)(OC)N(C)C (barrier 284 ± 3 kJ/mol, reaction energy 38 ± 3 kJ/mol)
- 1,3-butadiene → C=C=CCOC(CS)OC (barrier 297 ± 3 kJ/mol, reaction energy 117 ± 3 kJ/mol)